Calculated reactions, lowest barriers found (gas phase, electronic energies; reactants and products apart; closed-shell steps only; machine-learned potential)

Reactions of CCO.COCNC(C)=O
→ CCOC(C)(O)NCOC: energy change 4 ± 1 kcal/mol, activation energy 38 ± 1 kcal/mol
→ C.CCOC(=O)NCOC: energy change -11 ± 1 kcal/mol, activation energy 79 ± 1 kcal/mol
→ COCN[C@](C)(O)[C@@H](C)O: energy change -3 ± 1 kcal/mol, activation energy 79 ± 1 kcal/mol
→ CCCOCNC(C)=O.O: energy change -14 ± 1 kcal/mol, activation energy 97 ± 2 kcal/mol

---

Reactions of C=COC.CONC(C)=O
→ C=C(NOC)OC(C)OC: energy change 2 ± 1 kcal/mol, activation energy 41 ± 1 kcal/mol
→ COC(C)N(OC)C(C)=O: energy change -25 ± 1 kcal/mol, activation energy 48 ± 1 kcal/mol
→ CONCC(OC)C(C)=O: energy change -8 ± 1 kcal/mol, activation energy 62 ± 1 kcal/mol

---

Reactions of C=C=C=C=NC1(C)CS1
→ C=C=C=C/N=C(/C)C=S: energy change -4 ± 1 kcal/mol, activation energy 43 ± 2 kcal/mol
→ C=C1C#CN=C(C)CS1: energy change -9 ± 1 kcal/mol, activation energy 43 ± 1 kcal/mol
→ C=C1CS1.C=C=CC#N: energy change 1 ± 1 kcal/mol, activation energy 44 ± 1 kcal/mol
→ C=C=C=C=NC(C)C=S: energy change 4 ± 1 kcal/mol, activation energy 48 ± 1 kcal/mol
→ C=C=C=C=NC(=C)CS: energy change 2 ± 1 kcal/mol, activation energy 53 ± 1 kcal/mol

---

Reactions of CC1(CN)SCC2=C1C2
→ C/C(CN)=C1/CC12CS2: energy change -11 ± 1 kcal/mol, activation energy 37 ± 1 kcal/mol
→ C/C(CN)=C1\CC12CS2: energy change -13 ± 1 kcal/mol, activation energy 44 ± 2 kcal/mol
→ C=N.CC1=C2CC2CS1: energy change 10 ± 1 kcal/mol, activation energy 49 ± 1 kcal/mol

---

Reactions of C=C1CC(=S)C(=S)CO1
→ C=C1SCC(=O)CC1=S: energy change -22 ± 1 kcal/mol, activation energy 31 ± 1 kcal/mol
→ C=C1C=C([S-])C(=S)C[OH+]1: energy change 51 ± 1 kcal/mol, activation energy 65 ± 1 kcal/mol
→ O=C1CCC(=S)C(=S)C1: energy change -23 ± 1 kcal/mol, activation energy 73 ± 2 kcal/mol

---

Reactions of C=NC(Cl)(CS)S[SiH3]
→ C=N[SiH3].S=C(Cl)CS: energy change 24 ± 1 kcal/mol, activation energy 30 ± 1 kcal/mol
→ [SiH3]S/C(CS)=N/CCl: energy change -7 ± 1 kcal/mol, activation energy 32 ± 1 kcal/mol
→ C=N/C(=C/S)S[SiH3].Cl: energy change 11 ± 1 kcal/mol, activation energy 40 ± 1 kcal/mol
→ C=NC1(Cl)CS[SiH2]S1.[H][H]: energy change -6 ± 1 kcal/mol, activation energy 46 ± 1 kcal/mol
→ C/N=C(/Cl)S[SiH3].C=S: energy change 23 ± 1 kcal/mol, activation energy 47 ± 1 kcal/mol